Calculated start, saddle point and product (gas phase, electronic energies; ±1.3 kcal/mol)

S=NC1(Cl)CS1 → ClC1=NSSC1 ([1,3] shift of a group)

8
reactant, positions in Å
S 1.913 -0.561 -1.471
N 0.474 -1.042 -1.087
C -0.421 -0.154 -0.397
Cl -2.057 -0.777 -0.505
C 0.008 0.412 0.912
S -0.225 1.634 -0.399
H -0.727 0.415 1.705
H 1.036 0.222 1.194

8
transition state, 12.5 kcal/mol above the reactant
S 1.947 -0.692 -1.476
N 0.477 -1.055 -1.033
C -0.400 -0.395 -0.337
Cl -2.052 -0.847 -0.482
C -0.019 0.501 0.813
S -0.200 1.881 -0.285
H -0.751 0.448 1.612
H 0.999 0.306 1.140

8
product, -44.4 kcal/mol relative to the reactant
S 1.516 0.229 -1.595
N 0.227 -0.821 -1.369
C -0.440 -0.612 -0.311
Cl -1.755 -1.638 0.105
C -0.049 0.438 0.704
S 0.886 1.676 -0.214
H -0.921 0.917 1.140
H 0.536 -0.040 1.493

Bond lengths, start to saddle to product (Å; atoms in order): C3-S6 1.80, 2.29, 2.65; S1-S6 3.25, 3.56, 2.10


C=C1OC1CNO → O=C1CC1CNO ([1,3] shift of a group)

14
reactant, positions in Å
C 0.610 -2.465 -1.312
C 0.025 -1.601 -0.505
O -0.258 -1.456 0.812
C -0.651 -0.390 -0.155
C 0.087 0.900 0.005
N -0.499 1.628 1.122
O 0.317 2.792 1.327
H 1.031 -3.381 -0.929
H 0.666 -2.249 -2.366
H -1.724 -0.328 -0.282
H -0.040 1.500 -0.897
H 1.153 0.703 0.144
H -0.336 1.077 1.960
H -0.324 3.505 1.297

14
transition state, 31.5 kcal/mol above the reactant
C 0.593 -2.126 -1.329
C 0.176 -1.810 -0.061
O 0.280 -2.449 1.041
C -0.483 -0.595 0.317
C 0.148 0.737 0.207
N -0.787 1.786 0.588
O -0.039 3.010 0.589
H 0.969 -3.111 -1.561
H 0.612 -1.354 -2.083
H -1.364 -0.726 0.935
H 0.471 0.898 -0.825
H 1.060 0.747 0.821
H -1.018 1.653 1.567
H -0.560 3.575 0.015

14
product, -6.6 kcal/mol relative to the reactant
C -0.279 -1.572 -0.858
C 0.619 -1.934 0.240
O 1.475 -2.658 0.658
C -0.229 -0.759 0.484
C 0.397 0.608 0.468
N -0.523 1.553 -0.157
O 0.017 2.866 0.074
H -1.151 -2.184 -1.038
H 0.136 -1.082 -1.729
H -1.080 -0.896 1.143
H 1.313 0.595 -0.124
H 0.663 0.914 1.483
H -1.379 1.557 0.388
H 0.078 3.227 -0.812

Bond lengths, start to saddle to product (Å; atoms in order): O3-C4 1.49, 2.13, 2.56; C1-C4 2.69, 2.49, 1.57


COC(=O)OCF.[BH4-] → B.C.O=C([O-])OCF (loss of methane)

17
reactant, positions in Å
C -2.422 -2.760 -1.333
O -1.165 -2.138 -1.407
C -1.060 -1.088 -0.557
O -1.959 -0.741 0.170
O 0.130 -0.569 -0.683
C 0.400 0.573 0.185
F -2.382 -3.777 -2.237
H -2.590 -3.175 -0.341
H -3.213 -2.068 -1.613
H 1.410 0.891 -0.032
H 0.316 0.270 1.222
H -0.305 1.367 -0.030
B 2.434 2.747 1.408
H 2.602 2.854 0.189
H 3.005 3.665 1.990
H 2.886 1.663 1.783
H 1.224 2.785 1.651

17
transition state, 18.2 kcal/mol above the reactant
C -2.578 -2.600 -1.167
O -1.287 -2.142 -1.418
C -0.939 -1.059 -0.620
O -1.758 -0.629 0.182
O 0.241 -0.672 -0.867
C 0.768 0.763 0.200
F -2.772 -3.663 -2.015
H -2.682 -2.956 -0.144
H -3.324 -1.842 -1.394
H 1.743 0.757 -0.244
H 0.591 0.244 1.121
H 0.008 1.418 -0.180
B 2.313 2.599 1.394
H 2.727 3.059 0.344
H 2.016 3.454 2.207
H 3.043 1.736 1.846
H 1.204 2.030 1.123

17
product, -12.9 kcal/mol relative to the reactant
C -2.758 -2.085 -1.751
O -1.460 -1.957 -2.194
C -0.759 -0.848 -1.600
O -1.439 -0.174 -0.802
O 0.405 -0.757 -1.977
C 1.190 0.663 0.907
F -3.288 -3.190 -2.404
H -2.815 -2.284 -0.682
H -3.375 -1.227 -2.016
H 2.070 0.756 0.284
H 1.273 -0.185 1.577
H 0.299 0.578 0.282
B 2.187 2.337 2.243
H 2.547 3.035 1.348
H 1.327 2.746 2.965
H 2.932 1.517 2.674
H 0.974 1.577 1.512

Bond lengths, start to saddle to product (Å; atoms in order): O5-C6 1.46, 1.86, 3.31; B13-H17 1.24, 1.28, 1.61; C6-H17 2.78, 1.63, 1.12